Calculated reaction path (electronic energies, gas phase; ±0.6 kcal/mol)

C=N[C@@H]1N=C(C)[C@]1(C)F → C=N/C=N\C(C)=C(/C)F (ring opening)

Reactant (Å):
C 2.2 2.0 0.3
N 2.2 0.8 -0.1
C 1.0 0.3 -0.7
N -0.2 1.1 -0.7
C -0.9 0.3 0.0
C -2.3 0.4 0.5
C 0.2 -0.7 0.2
C -0.0 -2.1 -0.3
F 0.6 -0.8 1.5
H 3.1 2.4 0.8
H 1.3 2.6 0.2
H 1.3 -0.1 -1.7
H -2.3 0.4 1.6
H -2.8 -0.4 0.1
H -2.7 1.3 0.1
H 0.9 -2.7 -0.3
H -0.4 -2.1 -1.3
H -0.8 -2.6 0.3

Transition state (Å), 39.2 kcal/mol above it:
C 1.8 1.9 0.5
N 2.0 0.8 -0.1
C 1.0 0.4 -1.1
N -0.3 0.8 -1.1
C -0.8 0.2 0.0
C -1.9 0.7 0.8
C -0.0 -1.0 0.3
C 0.0 -2.2 -0.6
F 0.0 -1.4 1.6
H 2.5 2.2 1.3
H 0.8 2.5 0.4
H 1.5 0.1 -2.0
H -1.5 1.2 1.7
H -2.6 -0.1 1.2
H -2.4 1.5 0.3
H 1.0 -2.7 -0.6
H -0.2 -1.9 -1.7
H -0.7 -2.9 -0.3

Product (Å), at -1.2 kcal/mol:
C 2.0 1.3 0.4
N 1.8 0.6 -0.6
C 0.7 0.8 -1.5
N -0.5 0.5 -1.2
C -0.9 0.1 0.0
C -1.9 0.9 0.7
C -0.6 -1.1 0.5
C 0.3 -2.1 -0.1
F -1.1 -1.6 1.6
H 2.8 1.1 1.0
H 1.3 2.1 0.6
H 1.0 1.1 -2.5
H -1.4 1.9 1.0
H -2.3 0.5 1.6
H -2.7 1.2 0.0
H 1.2 -2.3 0.5
H 0.6 -1.9 -1.1
H -0.2 -3.1 -0.2

Changing bonds at start, saddle and product (Å; atoms numbered as listed): C3–C7 1.56, 2.19, 3.04


F[B-](F)(F)[OH+]CBr → F.FB(F)OCBr (loss of hydrogen fluoride)

Reactant (Å):
C -1.1 -0.4 0.7
O 0.3 -0.5 0.5
Br -1.7 1.2 1.4
H -1.5 -0.5 -0.3
H -1.4 -1.2 1.3
H 0.8 -0.2 1.3
B 1.1 0.3 -1.0
F 1.9 1.2 -0.4
F 1.7 -0.8 -1.5
F 0.0 0.7 -1.7

Transition state (Å), 27.1 kcal/mol above it:
C -1.1 -0.5 0.6
O 0.3 -0.6 0.4
Br -1.6 1.2 1.4
H -1.6 -0.6 -0.3
H -1.3 -1.2 1.4
H 1.1 0.4 0.7
B 0.9 0.0 -0.9
F 1.7 1.0 0.1
F 1.7 -0.8 -1.5
F 0.0 0.7 -1.6

Product (Å), at 6.2 kcal/mol:
C -1.1 -0.6 0.6
O 0.2 -1.0 0.2
Br -1.1 0.9 1.8
H -1.7 -0.3 -0.3
H -1.5 -1.4 1.1
H 0.9 1.6 0.8
B 0.7 -0.5 -1.0
F 1.6 1.6 0.1
F 1.9 -0.8 -1.3
F 0.0 0.3 -1.8

Changing bonds at start, saddle and product (Å; atoms numbered as listed): O2–H6 0.96, 1.27, 2.78; B7–F8 1.34, 1.60, 2.46; H6–F8 2.46, 1.12, 0.93